Calculated reactions (gas phase, electronic energies; relative to separate molecules; ±0.6 kcal/mol)

reactant: C[c:2]1ccc(C=N)c[cH:1]1.[N+](#[CH:3])[O-:4]
product: C[C@@:2]12C=CC(C=N)=C[C@@H:1]1[CH:3]=N[O:4]2
bonds: formed C1–C3, C2–O4
barrier: 22.6 kcal/mol

reactant: N=CC([NH2:1])=[O:2].[N+](#[CH:3])[O-:4]
product: N=CC(=[NH:1])[O:2]/[CH:3]=N\[OH:4]
bonds: broken N1–H5; formed O2–C3, H5–O4
barrier: 13.3 kcal/mol

reactant: N=C[C:1](N)=[O:2].[N+](#[CH:3])[O-:4]
product: N=C[C:1]1(N)[O:2][CH:3]=N[O:4]1
bonds: formed C1–O4, O2–C3
barrier: 18.3 kcal/mol

reactant: NC(C=[NH:1])=[O:2].[O-][N+]#[CH:3]
product: N/C(=C/[NH:1][C:3]#[N+][O-])[OH:2]
bonds: broken C3–H4; formed N1–C3, O2–H4
barrier: 47.3 kcal/mol